Loss of ethylene, calculated reaction energy (gas phase, no zero-point energy; products apart; closed-shell steps only; ±2 kJ/mol)

(reaction energy; kJ/mol)
NC(=O)CCF>>C=C.NC(=O)F  66
C=C[C@@](N)(O)[C@@H](C)O>>C=C.CC(O)C(N)=O  0
B/C(C)=C(\O)N(C=O)CC>>B/C(C)=C(O)/N=C/O.C=C  129
C#CC(S)(CC)NN>>C=C.C=C=C(S)NN  105
B/C(C)=C(\O)N(C=O)CC>>B/C(C)=C(\O)NC=O.C=C  100
C=CCCC(N)=O>>C=C.C=CC(N)=O  108